Calculated reactions, lowest barriers found (gas phase, electronic energies; products apart; from a machine-learned potential)

Reactant: CCC/C(C[SiH3])=C(\N)C=O
Product: C=C(CCC)/C(N)=C\O[SiH3]
Barrier: 24.2 ± 0.7 kcal/mol
Reaction energy: -3.6 ± 0.7 kcal/mol

Reactant: CCC/C(C[SiH3])=C(\N)C=O
Product: CCCC(=C/[SiH3])/C(N)=C\O
Barrier: 32.5 ± 0.7 kcal/mol
Reaction energy: 14.3 ± 0.7 kcal/mol

Reactant: CCC/C(C[SiH3])=C(\N)C=O
Product: CCCC1C[SiH2]OC=C1N
Barrier: 36.2 ± 0.9 kcal/mol
Reaction energy: -31.0 ± 0.7 kcal/mol

Reactant: CCC/C(C[SiH3])=C(\N)C=O
Product: CCC[C@]1(C[SiH3])C(=N)[C@@H]1O
Barrier: 47.8 ± 0.7 kcal/mol
Reaction energy: 36.6 ± 0.7 kcal/mol

Reactant: CCC/C(C[SiH3])=C(\N)C=O
Product: C=C.C=C(C[SiH3])C(N)C=O
Barrier: 64.8 ± 0.7 kcal/mol
Reaction energy: 34.9 ± 0.7 kcal/mol

Reactant: C/C(C(=O)CO)=C(/P)C=S
Product: C/C(C(=P)C=S)=C(/O)CO
Barrier: 21.8 ± 0.8 kcal/mol
Reaction energy: 6.8 ± 0.7 kcal/mol

Reactant: C/C(C(=O)CO)=C(/P)C=S
Product: C/C(=C/PC=S)C(=O)CO
Barrier: 48.0 ± 2.1 kcal/mol
Reaction energy: -5.2 ± 0.7 kcal/mol